Computed reactions, easiest found (gas phase, electronic energies; relative to separate molecules; from a machine-learned potential, ±0.03 eV)

Start: F.O=C(O)c1ccco1
1. OC(O)(F)c1ccco1; barrier 1.51 eV   reaction energy +0.24 eV
2. OC(O)=C1OC=CC1F; barrier 1.74 eV   reaction energy +1.33 eV
3. O=C(O)C1=CCC(F)O1; barrier 2.21 eV   reaction energy -0.01 eV
4. O=C(O)[C@H]1OC=C[C@@H]1F; barrier 2.34 eV   reaction energy +0.34 eV
5. O=C(O)C1(F)CC=CO1; barrier 2.37 eV   reaction energy +0.16 eV
6. O=C(O)[C@H]1C=C[C@H](F)O1; barrier 2.41 eV   reaction energy +0.16 eV
7. O=C(O)C1=CC(F)CO1; barrier 2.44 eV   reaction energy +0.30 eV